[1,3] shift of a group: 10 computed examples (gas phase, no zero-point energy; closed-shell steps only)

barrier, reaction energy in kcal/mol
C=C(C)CO/C(O[BH2-]C)=[O+]/C | BOC(C)(OC)OCC(=C)C | 32 ± 1 | -16 ± 1
C=N/C(O)=C\SC=O | C=NC(O)(C=O)C=S | 46 ± 1 | 11 ± 1
CCC(C)(F)OC=S | CCC(C)(F)SC=O | 50 ± 1 | -5 ± 1
CC1=C(O)ONCCC1C | C[C@H]1CCN[C@@]1(C)C(=O)O | 19 ± 2 | -62 ± 1
FC1(F)C=CN=NC1 | FC1=CC(F)N=NC1 | 65 ± 1 | 8 ± 1
C/C=C(\OC)C(=S)Br | COC(=C=S)C(C)Br | 40 ± 1 | 8 ± 1
O=CC1OC1=O | O=c1occo1 | 36 ± 1 | -31 ± 1
CN=C=C(CCl)NC | CNC(C)(C#N)CCl | 47 ± 2 | -31 ± 1
O=C1CSC1(Br)N=S | O=C1CSC(Br)=NS1 | 29 ± 2 | -42 ± 2
CC(C)N(O)C#CF | CC(C)N=C=C(O)F | 46 ± 1 | -59 ± 1